Calculated reactions (electronic energies, gas phase; ±0.7 kcal/mol)

C/[C:1](N)=C\[C:2](C)(N=O)[S:3][NH2:4] → C[C:1](N)(/C=[C:2](/C)N=O)[NH2+:4][S-:3] ([2,3] sigmatropic shift): broken C2–S3; formed C1–N4; Ea = 29 kcal/mol

C/[C:1](N)=C\[C:2](C)(N=O)[S:3][NH2:4] → C[CH:1](N)/C=[C:2](/C)N=O.[S:3]=[NH:4] (fragmentation): broken C2–S3, N4–H5; formed C1–H5; Ea = 46 kcal/mol